Easiest calculated reactions found for CC(=O)OCC(F)(F)F, by partner (electronic energies, gas phase; reactants and products apart; closed-shell steps only; ±0.9 kcal/mol)

barrier and reaction energy in kcal/mol
phenol → C[C@@](O)(OCC(F)(F)F)[C@@H]1C=CC=CC1=O   33.3   +16.5
1,3-butadiene → CC1(OCC(F)(F)F)CC=CCO1   39.0   -8.5
silane → CC(O[SiH3])OCC(F)(F)F   40.4   -24.0
methanethiol → CSC(C)=O.OCC(F)(F)F   40.6   +2.7
isoprene → C=C(C)CCOC(=C)OCC(F)(F)F   53.7   +15.6
trimethylamine → COC(C)(OCC(F)(F)F)N(C)C   68.5   +7.7